Calculated relative energies of isomers, kJ/mol (gas phase, no zero-point energy; best shapes found; ±1.6 kJ/mol)

| isomer | energy |
|---|---|
| C=C/C=C(\C)C(=O)CC | 0 |
| C=C1COC(CC)=C1C | 1 |
| CCC(=O)C(C)=C1CC1 | 75 |
| CC/C(O)=C(\C)C1=CC1 | 175 |

---

| isomer | energy |
|---|---|
| C[C@]1(F)CN[C@](F)(Cl)O1 | 0 |
| CC(O)(F)C/N=C(\F)Cl | 40 |
| C=C(F)CNC(O)(F)Cl | 79 |